Calculated relative energies of isomers, kJ/mol (gas phase, electronic energies; best shapes found; from a machine-learned potential)

| isomer | energy |
|---|---|
| C=C1C=CC2=CC2=CO1 | 0 |
| C=C1CC=C=CC#CO1 | 114 ± 2 |
| C=C1CC=C2C=C2[C]O1 | 206 ± 2 |

| isomer | energy |
|---|---|
| C=C1C[C@@H]2C[C@@H]2C(Br)=C1F | 0 |
| C=C1C(Br)=C(F)[C@@]2(C)C[C@@H]12 | 8 ± 3 |
| CC1=C(F)C(Br)=C2CC2C1 | 95 ± 3 |
| CC1=C[C@@H]2C[C@H]2C(Br)=C1F | 148 ± 3 |
| CC1CC2=C(C2)C(Br)=C1F | 164 ± 3 |

| isomer | energy |
|---|---|
| O=C(S)/C(F)=C1\C=NSN1S | 0 |
| O=C/C(F)=C1\C2SN2SN1S | 140 ± 3 |
| O=C1C(F)=C2C1N(S)SN2S | 199 ± 3 |
| O=C=C(F)C1=CN(S)SN1S | 203 ± 3 |

| isomer | energy |
|---|---|
| CC/C(=C/N)CC=S | 0 |
| C/C(=C\N)C(C)C=S | 3 ± 2 |
| C[C@@H]1/C(=C/N)C[C@H]1S | 24 ± 2 |
| C/C=C(/CN)CC=S | 28 ± 2 |

| isomer | energy |
|---|---|
| C/C(S)=C\CCN | 0 |
| C[C@@H](S)[C@H]1CCN1 | 29 ± 2 |
| CCC1CC[NH+]1[S-] | 97 ± 2 |

| isomer | energy |
|---|---|
| CN1CCC=CC1=O | 0 |
| CN1C=CC(=O)CC1 | 35 ± 2 |
| O=C1CC2CCN2C1 | 110 ± 2 |
| C/N=C/C/C=C\C=O | 140 ± 2 |
| C=NCC/C=C/C=O | 141 ± 2 |
| C=NCC/C=C\C=O | 153 ± 2 |
| CN1CCC1C=C=O | 188 ± 2 |
| CNCCC=C=C=O | 231 ± 2 |